Computed reactions and their energies (gas phase, electronic energies; reactants and products apart; from a machine-learned potential)

product, reaction energy (kJ/mol)

# C=C1OCCC(C)(C)O1
C=C(C)CCOC(C)=O	-66 ± 2
CC(=O)OCC=C(C)C	-65 ± 2
C=CC(C)(C)OC(C)=O	-62 ± 2
CC1(C)CCCC(=O)O1	-133 ± 2
C=CC(C)(C)OC(=C)O	56 ± 2
C#COC(C)(C)CCO	162 ± 2

---

# C=C=C(OC)C(C)(O)CC
CC#COC.CCC(C)=O	80 ± 2
C=O.CC#CC(C)(O)CC	44 ± 2
C=C=C(OC)C(=C)CC.O	56 ± 2
C=C=C(OC)C(C)=O.CC	47 ± 2

---

# CN(C#N)PO.S=C=CC(=S)Br
CN(PO)c1nc(=S)cc(Br)s1	-191 ± 4
N#CN(CC(=S)/C=C(\S)Br)PO	-90 ± 4